Loss of ethane: 6 computed examples (electronic energies, gas phase; products apart; closed-shell steps only)

barrier, reaction energy in eV
CC[C@@]1(N)C(Br)=C[C@@H](F)[C@@H]1C>>CC.C[C@@H]1C(=N)C(Br)=C[C@H]1F  4.49 ± 0.03  0.62 ± 0.03
CCC1(O)CCSCO1>>CC.O=C1CCSCO1  4.02 ± 0.03  0.35 ± 0.03
CCC(O)(NC)/C(Br)=C(\O)Br>>CC.CNC(=O)/C(Br)=C(\O)Br  3.50 ± 0.03  -0.61 ± 0.03
CCC(=O)[B-]1(CC)[NH2+]C1N>>CC.CC[B-]1(C#[O+])NC1N  2.61 ± 0.03  1.13 ± 0.03
CCC(=O)[B-]1(CC)[NH2+]C1N>>CC.CCC(=O)B1NC1N  2.95 ± 0.03  1.44 ± 0.03
CC[C@@H]1CNC[C@H]1C>>CC.CC1C=CNC1  4.09 ± 0.09  0.79 ± 0.02